Computed reactions, easiest found (electronic energies, gas phase; machine-learned potential, ±0.6 kcal/mol)

reaction, reaction energy, barrier (kcal/mol)
CC(NSS)N1CN1C>>CC([NH2+]S[S-])N1CN1C  18  33
CC(NSS)N1CN1C>>C=NCNC(C)NSS  -23  56